Lowest calculated barriers found (electronic energies, gas phase; relative to separate molecules; products apart, ions in contact; closed-shell steps only; machine-learned potential)

Start: C=C/C=C1/CN1.O=CCNCO
  C=C[C@H](C1=CN1)[C@H](O)CNCO   Ea = 204 ± 4 kJ/mol   reaction energy +72 ± 4 kJ/mol

* * *

Start: O=NCC#CO.OCN=C=C=S
  O=C=C(CN=O)C(S)=C=NCO   Ea = 8 ± 9 kJ/mol   reaction energy -295 ± 9 kJ/mol

* * *

Start: CC/C(C)=C(/CO)CF
  C=C(CC)C(=C)CF.O   Ea = 252 ± 3 kJ/mol   reaction energy +37 ± 3 kJ/mol
  C=C(CO)C(C)(F)CC   Ea = 257 ± 3 kJ/mol   reaction energy -19 ± 3 kJ/mol
  CC[C@H](C)[C@@]1(CF)CO1   Ea = 317 ± 3 kJ/mol   reaction energy +39 ± 3 kJ/mol
  C=O.CC/C(C)=C\CF   Ea = 331 ± 9 kJ/mol   reaction energy +79 ± 3 kJ/mol
  C=C(CF)/C(C)=C\C.O   Ea = 353 ± 3 kJ/mol   reaction energy +38 ± 3 kJ/mol

* * *

Start: CCC(N)NS.N=C1ONCS1
  CC[C@H](N)N(S)[C@@]1(N)ONCS1   Ea = 179 ± 4 kJ/mol   reaction energy -42 ± 4 kJ/mol
  CCC(N)N=[SH+].N=CSCN[O-]   Ea = 300 ± 9 kJ/mol   reaction energy +186 ± 9 kJ/mol